Computed reactions, easiest found (gas phase, electronic energies; products apart; closed-shell steps only; machine-learned potential, ±0.6 kcal/mol)

# CC(Cl)(OC#CCl)OCO

| product | barrier (kcal/mol) | reaction energy (kcal/mol) |
|---|---|---|
| C=O.CC(=O)Cl.O=C=CCl | 23.6 | -13.9 |
| C=C(Cl)OCO.O=C=CCl | 29.5 | -7.0 |
| C=C(OC#CCl)OCO.Cl | 36.6 | 24.9 |
| CC(=O)OC#CCl.OCCl | 46.8 | -2.2 |


# C=C(CNC)C(C)[SiH3]

| product | barrier (kcal/mol) | reaction energy (kcal/mol) |
|---|---|---|
| C=C(C)C(C)[SiH3].C=N | 57.1 | 15.2 |
| CNC[C@@]1(C)[SiH2][C@@H]1C | 58.8 | 10.9 |
| C[C@@H]([SiH3])[C@@]1(C)CN1C | 73.6 | 9.7 |
| C.C=C1CN[SiH2]C1C | 84.2 | -21.7 |
| C=CC(C)[SiH3].C=NC | 107.8 | 21.5 |